Retro-[2+1] cycloaddition: 4 computed examples (electronic energies, gas phase; products apart)

barrier, reaction energy in kcal/mol
- CSC(=N)C1(N=S)CO1 → C=O.CSC(=N)C#[N+][S-]: 20.9 ± 2.1, -7.6 ± 2.1
- C[C@H]1C(=O)[C@@]1(S)C(=C=O)N=O → C/C=C(/S)C(=C=O)N=O.[C-]#[O+]: 23.7 ± 0.8, -19.3 ± 0.8
- O=C1C2NCCN12 → C1=NCCN1.[C-]#[O+]: 30.0 ± 0.5, -25.5 ± 0.5
- CCN1CC1=O → C=NCC.[C-]#[O+]: 35.1 ± 0.4, -13.0 ± 0.4